Easiest reactions found, calculated (electronic energies, gas phase; closed-shell steps only; machine-learned potential)

Reactions of Fc1ccc(CBr)cc1

| product | reaction energy (kcal/mol) | barrier (kcal/mol) |
|---|---|---|
| C=C1C=CC(F)(Br)C=C1 | 26.1 ± 0.6 | 60.9 ± 2.1 |
| FC1C=CC(=CBr)C=C1 | 28.9 ± 0.6 | 100.0 ± 0.7 |
| FC1=C=CC(CBr)=CC1 | 75.1 ± 0.7 | 109.1 ± 0.6 |

Reactions of CC[C@@H]1OP2C[C@@H]2S1

| product | reaction energy (kcal/mol) | barrier (kcal/mol) |
|---|---|---|
| C=CP1OC(CC)S1 | 1.4 ± 0.6 | 48.9 ± 2.1 |
| CCC1OP1CC=S | 20.1 ± 0.6 | 53.7 ± 0.6 |
| C=C1POC(CC)S1 | -0.2 ± 0.6 | 55.0 ± 2.1 |
| C/C=C\SC1CP1O | 8.1 ± 0.6 | 56.7 ± 0.6 |
| C/C=C/SC1CP1O | 7.5 ± 0.6 | 57.0 ± 0.6 |
| C/C=C\OP1CC1S | 18.5 ± 0.6 | 63.1 ± 0.6 |
| C/C=C/OP1CC1S | 18.3 ± 0.6 | 63.4 ± 0.6 |
| CCC(S)OP1=CC=1 | 27.7 ± 0.6 | 73.3 ± 0.6 |